Substituent effects on [R]c1ccccc1 with hydrogen chloride (addition), calculated (gas phase, electronic energies; relative to separate molecules; lowest routes found; from a machine-learned potential, ±0.7 kcal/mol)

R = 2-oxopropyl: CC(=O)Cc1ccccc1.Cl → CC(=O)CC1=CC=CC(Cl)C1

| R | barrier (kcal/mol) | reaction energy (kcal/mol) |
|---|---|---|
| methoxy | 42.3 | +11.8 |
| aminomethyl | 46.8 | +13.6 |
| 2-oxopropyl | 47.8 | +14.1 |
| dihydroxyboryl | 48.8 | +14.8 |
| 2-hydroxyethyl | 49.2 | +13.0 |
| formyl | 51.6 | +13.3 |